Easiest reactions found, calculated (gas phase, no zero-point energy; machine-learned potential)

Start: C=C1C(=O)CPC1=S

| product | reaction energy (kcal/mol) | barrier (kcal/mol) | kind |
|---|---|---|---|
| C=C1C(=O)CP=C1S | -5.5 ± 0.6 | 39.8 ± 0.6 | [1,3] hydrogen shift |
| C=C1C(=O)CP2SC12 | -19.2 ± 0.6 | 40.1 ± 2.1 |  |
| C=C1C(=S)PC=C1O | 5.2 ± 0.6 | 68.8 ± 0.6 | [1,3] hydrogen shift |